Easiest reactions found, calculated (gas phase, electronic energies; products apart)

Reactant: CN(C)C#COCS
Product: C=S.CN(C)C=C=O
Barrier: 100 ± 2 kJ/mol
Reaction energy: -38 ± 2 kJ/mol


Reactant: O=CC1CPC1
Product: C=PC/C=C\O
Barrier: 230 ± 2 kJ/mol
Reaction energy: 41 ± 2 kJ/mol

Reactant: O=CC1CPC1
Product: C=CC=O.C=P
Barrier: 238 ± 9 kJ/mol
Reaction energy: 120 ± 2 kJ/mol